Easiest reactions found, calculated (electronic energies, gas phase; products apart; closed-shell steps only)

Reactant: C#CCC/C(=N\C)C(=C)C
Product: C#CC.C=NC(=C)C(=C)C
Barrier: 320 ± 9 kJ/mol
Reaction energy: 93 ± 3 kJ/mol

Reactant: C/N=C(/C)C(N)=O
Product: C=N/C(C)=C(/N)O
Barrier: 179 ± 2 kJ/mol
Reaction energy: 55 ± 2 kJ/mol

Reactant: C/N=C(/C)C(N)=O
Product: C/C=N/C.N=C=O
Barrier: 340 ± 2 kJ/mol
Reaction energy: 55 ± 2 kJ/mol

Reactant: C/N=C(/S)CC#N
Product: CNC(=S)CC#N
Barrier: 109 ± 2 kJ/mol
Reaction energy: -70 ± 2 kJ/mol

Reactant: C/N=C(/S)CC#N
Product: C=C=N.CN=C=S
Barrier: 206 ± 2 kJ/mol
Reaction energy: 107 ± 2 kJ/mol